Loss of carbon monoxide, calculated (electronic energies, gas phase; products apart; closed-shell steps only)

barrier, reaction energy in kcal/mol
- C=CC(Cl)N/C=C\C(=O)OC → C=CC(Cl)N/C=C\OC.[C-]#[O+]: 101.4 ± 2.1, +34.0 ± 0.8
- N=C(C=O)NC(N)=O → N[C]NC(N)=O.[C-]#[O+]: 58.3 ± 0.6, +35.0 ± 0.6
- O=CSC(=O)CCCl → OC(=S)CCCl.[C-]#[O+]: 25.9 ± 0.6, +3.6 ± 0.6
- O=C1O[C@H]2N[C@@]12F → N=C(F)C=O.[C-]#[O+]: 32.6 ± 0.5, -28.5 ± 0.5
- CO[C@H](Cl)[C@H](C)C(=O)Cl → CO[C@H](Cl)[C@H](C)Cl.[C-]#[O+]: 83.7 ± 0.6, +9.9 ± 0.6
- CC(F)(Cl)C(=O)C(=O)Br → CC(F)(Cl)C(=O)Br.[C-]#[O+]: 25.9 ± 0.6, -3.0 ± 0.6
- C=C(N)C1(C)N=C1[C]O → C=C(N)C(C)C#N.[C-]#[O+]: 21.9 ± 0.7, -84.8 ± 0.7
- NC(O)[SiH2]C(=O)Cl → NC(O)[SiH2]Cl.[C-]#[O+]: 11.7 ± 0.5, -23.6 ± 0.5
- CC1(Br)CCCC(=O)OC1=O → CC1(Br)CCCOC1=O.[C-]#[O+]: 86.0 ± 0.8, +12.1 ± 0.8